[3,3] sigmatropic shift, calculated (electronic energies, gas phase; closed-shell steps only; ±3 kJ/mol)

barrier in kJ/mol
C#CCOC(=C)N(C)N>>C=C=CCC(=O)N(C)N  107
C=C=C(N)NC(=S)C(C)(S)S>>CC(S)(S)C(=N)SCC#CN  166
C=C1ON2C=C[C@@H](C2)[C@H]1C>>C[C@H]1C(=O)C[C@H]2C=NC[C@H]21  38
O=C/C=C/OCC=S>>C=CSC(C=O)C=O  113
C=C=CC(CC)C(=O)Cl>>C#CCO/C(Cl)=C\CC  235
C=CCC(=O)C=[N+]=[N-]>>C=CC[N+](=[N-])C=C=O  270